Addition, calculated (gas phase, electronic energies; relative to separate molecules; closed-shell steps only)

barrier, reaction energy in kcal/mol
C=CO.O=CC1CN1>>O=CC[C@@H](O)[C@H]1CN1  17 ± 1  -24 ± 1
C1CN1.O=P(O)(O)O>>OP(O)(O)(O)N1CC1  26 ± 1  9 ± 1
C=C1CC1(O)Cl.C=CCPC=C>>C=CP/C=C/C[C@@]1(C)C[C@@]1(O)Cl  32 ± 1  -40 ± 1
NC1=CCN1.S=CC(S)SS>>NC1=CCN1SCC(S)SS  36 ± 1  -17 ± 1
C=CC=C.C=CCC1CN1>>C=C[C@@H](C)C/C=C/[C@@H]1CN1  36 ± 1  -22 ± 1
Cl.c1csc(C2CN2)c1>>Cl[C@@H]1CC=C([C@H]2CN2)S1  39 ± 1  3 ± 1
C=CCC1CN1.C=COC>>CO[C@@H](C)C/C=C/[C@H]1CN1  40 ± 1  -23 ± 1
C1CN1.C=CC(=C)C>>C/C=C(/C)CN1CC1  41 ± 1  -17 ± 1
CC(=O)O.CS(=O)C1CN1>>CS(=O)C1CN1C(C)(O)O  42 ± 1  4 ± 1
CS.O=C(O)CC1CN1>>CSC(O)(O)CC1CN1  44 ± 1  4 ± 1
CS.c1coc(C2CN2)c1>>CS[C@@]1([C@H]2CN2)CC=CO1  49 ± 1  -5 ± 1
C=C/C=C/OC.OC1CN1>>COC/C=C\CN1CC1O  51 ± 1  -10 ± 1
CCC=C=N.N#CC(N)NO>>CC/C=C(/N)N(O)C(N)C#N  52 ± 1  -27 ± 1
C=CC=C.FCC1CN1>>C=CC(C)[NH+]1C[C-]1CF  53 ± 1  23 ± 1
CN(F)C(N)=O.ClCC1CC=N1>>CN(F)[C@@](N)(O)N1C=C[C@@H]1CCl  53 ± 1  13 ± 1
C=CC=C.CP(C)C1CN1>>C=C[C@@H](C)CP(C)[C@H]1CN1  57 ± 2  -18 ± 1
C1=CCC=C1.FC(F)(F)OC1CN1>>FC(F)(F)O[C@@H]1N[C@H]1[C@@H]1C=CCC1  57 ± 1  -22 ± 1
C=CCC1CN1.C=CN(C)C>>C=CCC1CN1CCN(C)C  58 ± 1  -14 ± 1
C1CC1C1CN1.C=CC(=C)C>>C/C=C(/C)CC1(C2CN2)CC1  58 ± 1  -22 ± 1
C=CC=C.OCC1CN1>>C=CCCOCC1CN1  58 ± 1  -10 ± 1
C=C(S)N=N.O=c1ncoo1>>N=NC(=S)COC1N=COO1  60 ± 1  15 ± 1
N#CCC1CN1.S>>SN[C]CC1CN1  61 ± 1  46 ± 1
C#CCC1CN1.NN>>C=C(CC1CN1)NN  70 ± 2  -38 ± 1
C#CCC1CN1.CCO>>C=C(C[C@@H]1CN1)[C@@H](C)O  76 ± 2  -38 ± 1
C=CC(=C)C.NC(=O)C1CN1>>C=C[C@@H](C)C[C@@]1(C(N)=O)CN1  94 ± 1  -21 ± 1